Lowest calculated barriers found (gas phase, no zero-point energy; products apart; ±0.6 kcal/mol)

Start: CNC=C=CC(O)=S

| product | barrier (kcal/mol) | reaction energy (kcal/mol) |
|---|---|---|
| CNC=C=CC(=O)S | 31.7 | -2.8 |
| C#CCNC.O=C=S | 44.2 | -0.9 |
| C/N=C/C1=CC1(O)S | 48.4 | +29.9 |
| C#CCC(O)=S.C=N | 56.9 | +25.1 |